Calculated relative energies of isomers, kcal/mol (gas phase, electronic energies; best shapes found; machine-learned potential, ±0.7 kcal/mol)

| isomer | energy |
|---|---|
| O=C1CSC(C(=O)F)=CN1 | 0.0 |
| C=C1N[C@@H]2S[C@]2(C(=O)F)O1 | 40.2 |
| C=C1N/C(=C(\S)C(=O)F)O1 | 52.0 |
| C=C1NC(C(=S)C(=O)F)O1 | 62.5 |